Isomers by computed energy, kJ/mol (electronic energies, gas phase; best shapes found; ±2 kJ/mol)

| isomer | energy |
|---|---|
| CSc1cc(O)n[nH]1 | 0 |
| CSc1cc(O)[nH]n1 | 9 |
| CSC1=N[NH2+]C([O-])=C1 | 92 |
| CSC1=CC(O)N=N1 | 138 |
| CSc1cc([OH2+])n[n-]1 | 296 |

| isomer | energy |
|---|---|
| C[C@@H]1OC[C@](F)(C=O)[C@H]1C | 0 |
| CCC(C)C(F)(C=O)C=O | 26 |
| C/C=C(\C)C(F)(C=O)CO | 46 |
| C=C[C@H](C)[C@@](F)(C=O)CO | 62 |